N#CCCN=[N+]=[N-] with 5 partners: lowest calculated barriers found (gas phase, electronic energies; relative to separate molecules; from a machine-learned potential, ±0.8 kcal/mol)

formaldehyde oxide: [N-]=[N+]=NCCC1=NCOO1, barrier -4.0 kcal/mol, ΔE -56.7 kcal/mol
trimethylphosphine: CP(C)(C)=N/N=N/CCC#N, barrier 11.4 kcal/mol, ΔE -16.2 kcal/mol
hydrogen cyanide: N#CCCn1cnnn1, barrier 24.1 kcal/mol, ΔE -28.8 kcal/mol
furan: N#CCCN1N=N[C@@H]2C=CO[C@@H]21, barrier 26.1 kcal/mol, ΔE -15.7 kcal/mol
pyridine: N#CCCN1N=N[C@@H]2N=CC=C[C@@H]21, barrier 35.9 kcal/mol, ΔE +5.2 kcal/mol